Computed reactions and their energies (electronic energies, gas phase; reactants and products apart; closed-shell steps only)

NC1NC(=O)/C(=N\OCP)O1
* N.O=C1N=CO/C1=N/OCP, ΔE 89 ± 3 kJ/mol  (loss of ammonia)
* N=CNC(=O)/C(O)=N\OCP, ΔE 22 ± 3 kJ/mol
* N=CO/C(=N/OCP)C(=N)O, ΔE 93 ± 3 kJ/mol
* NC1NC(OCP)=C(N=O)O1, ΔE 146 ± 3 kJ/mol  ([1,5] shift of a group)
* N=CO/C(=N/OCP)C(N)=O, ΔE 38 ± 3 kJ/mol

C/C=C/COC(=O)Cl
* C=CC(C)OC(=O)Cl, ΔE -3 ± 2 kJ/mol  ([3,3] sigmatropic shift)
* C=CC(C)Cl.O=C=O, ΔE -68 ± 2 kJ/mol  (loss of carbon dioxide)
* C[C@@H]1C[C@H]1OC(=O)Cl, ΔE 34 ± 2 kJ/mol
* C=C=CC.O=C(O)Cl, ΔE 115 ± 2 kJ/mol
* CC1=CCOC1=O.Cl, ΔE -27 ± 2 kJ/mol  (loss of hydrogen chloride)

CN1CCNC(O)O1
* CN(CCN)OC=O, ΔE -4 ± 2 kJ/mol
* CN(O)CCNC=O, ΔE -41 ± 2 kJ/mol
* CN1CCN=CO1.O, ΔE 42 ± 2 kJ/mol  (loss of water)
* C=NCCNC(O)O, ΔE -96 ± 2 kJ/mol
* CNCCNC(=O)O, ΔE -231 ± 2 kJ/mol
* CN[C@@H]1CN[C@H](O)O1, ΔE -134 ± 2 kJ/mol

O=C1C=N[Si]2(CC2)C1=S
* C/C=[si]1/ncc(=O)c1=S, ΔE 45 ± 9 kJ/mol
* C/C=[si]1\ncc(=O)c1=S, ΔE 45 ± 9 kJ/mol
* OC1=C=N[Si]2(CC2)C1=S, ΔE 172 ± 9 kJ/mol  ([1,3] hydrogen shift)

BrC1CC[SiH2]1.CC(C)=C=CO
* CC(C)=C1[SiH2]CC[C@@H](Br)[C@H]1O, ΔE -247 ± 3 kJ/mol
* CC(C)=C1[SiH2]CC[C@@H](Br)[C@@H]1O, ΔE -247 ± 3 kJ/mol

CCN1NSCC1C
* C=CC.CC/N=[NH+]/[S-], ΔE 155 ± 2 kJ/mol  (retro-[3+2] cycloaddition)
* C=CCSNNCC, ΔE 90 ± 2 kJ/mol
* C/C=C/SNNCC, ΔE 64 ± 2 kJ/mol
* C=C.CC1CSNN1, ΔE 99 ± 2 kJ/mol  (loss of ethylene)

NC(=O)N1CCCOC1
* N=C(O)N1CCCOC1, ΔE 66 ± 3 kJ/mol  ([1,3] hydrogen shift)
* N=C([O-])[NH+]1CCCOC1, ΔE 128 ± 3 kJ/mol  ([1,3] hydrogen shift)
* N/C1=N\COCCCO1, ΔE 119 ± 3 kJ/mol  ([1,3] shift of a group)
* C=CCN(CO)C(N)=O, ΔE 35 ± 3 kJ/mol
* C=CCOC/N=C(\N)O, ΔE 119 ± 3 kJ/mol

CCOCNC1=NC(O)C1
* C=C(/N=C/O)NCOCC, ΔE -17 ± 3 kJ/mol  (ring opening)
* C=C(/N=C\O)NCOCC, ΔE -19 ± 3 kJ/mol  (ring opening)
* CCOCNC(=N)CC=O, ΔE -45 ± 3 kJ/mol
* C=NC1=NC(O)C1.CCO, ΔE 106 ± 3 kJ/mol  (loss of ethanol)
* CCOC/N=C1\CC(O)N1, ΔE 2 ± 3 kJ/mol  ([1,3] hydrogen shift)
* C=CO.CCOCNC#N, ΔE 74 ± 3 kJ/mol  (retro-[2+2] cycloaddition)
* CCOCN=C=NC(C)O, ΔE 0 ± 3 kJ/mol